Calculated relative energies of isomers, kcal/mol (electronic energies, gas phase; best shapes found; ±0.6 kcal/mol)

isomer,energy
ClC1CC=CC1,0.0
C=C=CCCCl,29.2
C=C1CC1CCl,34.3

isomer,energy
S=C1N=C2CCSC1C2,0.0
S=C1NC2=CCSC1C2,2.3
C=C1CCSC2SC2=N1,5.3
SC1=N[C@]23C[C@H]1S[C@H]2C3,17.6
SC1=N[C@]23CCS[C@]12C3,22.5

isomer,energy
CCC(=O)NOCCl,0.0
CCC1(OCCl)NO1,20.8
C/C=C(/NO)OCCl,24.4
CC/C(=[NH+]\[O-])OCCl,24.6
C/C=C(\NO)OCCl,27.4

isomer,energy
CN(CC=O)C1CC1=S,0.0
CN1C[C@H](O)SC2=C[C@@H]21,6.1
CN(/C=C/O)C1CC1=S,7.8
CN(CC=O)C1C=C1S,12.5
OC1CN2C[S+]1[C-]1CC12,27.9

isomer,energy
O=C1NP=C(F)C1=O,0.0
O=C=N/P=C(/F)C=O,4.5
N=C1OC(=O)C(F)=P1,4.8
O=C=C(F)P1NC1=O,41.9
N=C1OP1C(F)=C=O,45.0

isomer,energy
C=C/C=C/F,0.0
C#CC(C)F,14.7
CC=C=CF,16.8
CCC#CF,30.0
CC1C=C1F,38.8

isomer,energy
C=NC(=N)C#CCBr,0.0
BrCC#CC1=NCN1,9.4
NCN=C=C=C=CBr,18.1
BrC=C=C=C1NCN1,22.3
C=C=C=C1NCN1Br,41.3

isomer,energy
C=C/C=C(\CC)NC,0.0
C=C/C=C(/CC)NC,2.0
CCC1(NC)C=CC1,16.6

isomer,energy
C=C/C=C/C(F)F,0.0
CC1=CCC1(F)F,3.6
C=C=CCC(F)F,12.9
C=C=CC(F)CF,22.5

isomer,energy
CC=C=C[Si](C)(C)C,0.0
C#C[Si](C)(C)CCC,1.0
C#CC(C)[Si](C)(C)C,4.9